Easiest reactions found, calculated (gas phase, no zero-point energy; reactants and products apart; closed-shell steps only)

{
 "reactant": "CCC(=CCBS)CC",
 "reactions_kj_mol": [
  {
   "product": "C=CC(BS)(CC)CC",
   "reaction_energy": 35,
   "barrier": 108,
   "error": 3,
   "type": "[1,3] shift of a group"
  },
  {
   "product": "CCC1(CC)CCBS1",
   "reaction_energy": -74,
   "barrier": 224,
   "error": 3
  },
  {
   "product": "B=S.CC=C(CC)CC",
   "reaction_energy": 63,
   "barrier": 232,
   "error": 3
  }
 ]
}

* * *

{
 "reactant": "CC=C=C(O)C1=CCC1",
 "reactions_kj_mol": [
  {
   "product": "C=CC(=C)C(O)=C=CC",
   "reaction_energy": -26,
   "barrier": 158,
   "error": 2,
   "type": "ring opening"
  },
  {
   "product": "C=CC1=C(O)C12CCC2",
   "reaction_energy": 68,
   "barrier": 242,
   "error": 2
  },
  {
   "product": "CCC1=C(O)C12C=CC2",
   "reaction_energy": 89,
   "barrier": 257,
   "error": 2
  },
  {
   "product": "C=C/C=C(/O)C1=CCC1",
   "reaction_energy": -67,
   "barrier": 286,
   "error": 2,
   "type": "[1,3] hydrogen shift"
  },
  {
   "product": "C/C=C\\C(O)=C1\\C=CC1",
   "reaction_energy": -50,
   "barrier": 295,
   "error": 2,
   "type": "[1,5] hydrogen shift"
  },
  {
   "product": "C=CC#CC1=CCC1.O",
   "reaction_energy": 52,
   "barrier": 301,
   "error": 2,
   "type": "loss of water"
  },
  {
   "product": "CC=C=C1OC12CCC2",
   "reaction_energy": 84,
   "barrier": 308,
   "error": 2
  },
  {
   "product": "C#C/C(O)=C1/CCC1C",
   "reaction_energy": -2,
   "barrier": 325,
   "error": 2,
   "type": "[1,5] shift of a group"
  }
 ]
}

* * *

{
 "reactant": "C[C@](O)(F)/N=N/[C@H](O)Cl",
 "reactions_kj_mol": [
  {
   "product": "CC(O)(F)/N=N/C=O.Cl",
   "reaction_energy": 47,
   "barrier": 186,
   "error": 3,
   "type": "loss of hydrogen chloride"
  },
  {
   "product": "CC(=O)/N=N/C(O)Cl.F",
   "reaction_energy": 45,
   "barrier": 200,
   "error": 3,
   "type": "loss of hydrogen fluoride"
  },
  {
   "product": "CC(O)(F)N/N=C(/O)Cl",
   "reaction_energy": -33,
   "barrier": 299,
   "error": 3,
   "type": "[1,3] hydrogen shift"
  }
 ]
}

* * *

{
 "reactant": "C=CC(OC/C=C/N)c1ccncc1",
 "reactions_kj_mol": [
  {
   "product": "C=CC(=O)c1ccncc1.C=CCN",
   "reaction_energy": 28,
   "barrier": 183,
   "error": 4
  },
  {
   "product": "C=CC(OCCC=N)c1ccncc1",
   "reaction_energy": -1,
   "barrier": 283,
   "error": 4,
   "type": "[1,3] hydrogen shift"
  },
  {
   "product": "C=C/C(OC/C=C/N)=C1/C=CN=CC1",
   "reaction_energy": 100,
   "barrier": 397,
   "error": 4,
   "type": "hydrogen shift"
  }
 ]
}

* * *

{
 "reactant": "C=NC(C)C(C)(C)CCC",
 "reactions_kj_mol": [
  {
   "product": "CC1NCCCCC1(C)C",
   "reaction_energy": -50,
   "barrier": 396,
   "error": 3
  },
  {
   "product": "C=NC(C)C(=C)C.CCC",
   "reaction_energy": 92,
   "barrier": 464,
   "error": 3
  }
 ]
}

* * *

{
 "reactant": "C=CC(F)OC/C=C/C(N)=O",
 "reactions_kj_mol": [
  {
   "product": "C=CC(=O)F.C=CCC(N)=O",
   "reaction_energy": -29,
   "barrier": 196,
   "error": 3
  },
  {
   "product": "C=CC(F)OC/C=C/C(=N)O",
   "reaction_energy": 47,
   "barrier": 198,
   "error": 3,
   "type": "[1,3] hydrogen shift"
  },
  {
   "product": "C=C[C@H](F)OCC[C@@H]1NC1=O",
   "reaction_energy": 134,
   "barrier": 347,
   "error": 3
  }
 ]
}

* * *

{
 "reactant": "CCC1=CCCC1CN",
 "reactions_kj_mol": [
  {
   "product": "C=N.CCC1=CCCC1",
   "reaction_energy": 97,
   "barrier": 233,
   "error": 3
  },
  {
   "product": "CC[C@]12CCC[C@H]1CN2",
   "reaction_energy": 30,
   "barrier": 321,
   "error": 3
  },
  {
   "product": "CC[C@H]1[C@H]2CC[C@@]12CN",
   "reaction_energy": 126,
   "barrier": 333,
   "error": 9
  },
  {
   "product": "CC[C@H]1[C@H]2CC[C@@H]1NC2",
   "reaction_energy": -11,
   "barrier": 431,
   "error": 3
  }
 ]
}

* * *

{
 "reactant": "C=CC(S)OC/C=C\\S(C)=O",
 "reactions_kj_mol": [
  {
   "product": "C=CC(S)O/C=C/[CH-][S+](C)O",
   "reaction_energy": 87,
   "barrier": 179,
   "error": 3,
   "type": "[1,5] hydrogen shift"
  },
  {
   "product": "C=CC=S.CS(=O)/C=C\\CO",
   "reaction_energy": 42,
   "barrier": 179,
   "error": 3
  },
  {
   "product": "C=CC(S)OC/C=C\\[S+]([CH2-])O",
   "reaction_energy": 116,
   "barrier": 221,
   "error": 3,
   "type": "[1,3] hydrogen shift"
  }
 ]
}

* * *

{
 "reactant": "C#CC(=N)/C(O)=C\\C[SiH3]",
 "reactions_kj_mol": [
  {
   "product": "C#C/C(N[SiH3])=C(\\O)C=C",
   "reaction_energy": -37,
   "barrier": 101,
   "error": 3,
   "type": "[1,5] shift of a group"
  },
  {
   "product": "C#CC1=C(O)CC[SiH2]N1",
   "reaction_energy": -142,
   "barrier": 153,
   "error": 3
  },
  {
   "product": "C#C/C(N)=C(\\O)C1C[SiH2]1",
   "reaction_energy": 61,
   "barrier": 213,
   "error": 3
  },
  {
   "product": "C=C=C(N)C(=O)/C=C\\[SiH3]",
   "reaction_energy": -41,
   "barrier": 215,
   "error": 3
  },
  {
   "product": "C#CC1N[SiH2]CC=C1O",
   "reaction_energy": -103,
   "barrier": 256,
   "error": 3
  },
  {
   "product": "NC1=C=C[SiH2]CC=C1O",
   "reaction_energy": -64,
   "barrier": 289,
   "error": 3
  },
  {
   "product": "C=C1O/C(=C/C[SiH3])C1=N",
   "reaction_energy": -11,
   "barrier": 328,
   "error": 3
  }
 ]
}

* * *

{
 "reactant": "CC(N)P(C)C.CC1(O)C=NO1",
 "reactions_kj_mol": [
  {
   "product": "CC(=O)/C=N\\O.CC(N)P(C)C",
   "reaction_energy": -71,
   "barrier": 2,
   "error": 4
  }
 ]
}

* * *

{
 "reactant": "CCC=C=C(O)SC",
 "reactions_kj_mol": [
  {
   "product": "CC/C=C/C(=O)SC",
   "reaction_energy": -153,
   "barrier": 164,
   "error": 2,
   "type": "[1,3] hydrogen shift"
  },
  {
   "product": "C=S.CCCC#CO",
   "reaction_energy": 148,
   "barrier": 202,
   "error": 2
  },
  {
   "product": "CCC=C=C=O.CS",
   "reaction_energy": 59,
   "barrier": 204,
   "error": 2,
   "type": "loss of methanethiol"
  },
  {
   "product": "C#CC(O)SC.C=C",
   "reaction_energy": 135,
   "barrier": 258,
   "error": 2,
   "type": "loss of ethylene"
  },
  {
   "product": "CC/C=C(\\C)C(O)=S",
   "reaction_energy": -147,
   "barrier": 279,
   "error": 2,
   "type": "[1,3] shift of a group"
  },
  {
   "product": "C/C=C/C#CSC.O",
   "reaction_energy": 38,
   "barrier": 297,
   "error": 2,
   "type": "loss of water"
  },
  {
   "product": "C#CC(=O)SC.CC",
   "reaction_energy": 29,
   "barrier": 315,
   "error": 2,
   "type": "loss of ethane"
  }
 ]
}

* * *

{
 "reactant": "C=CC([SiH3])OC/C=C/CO",
 "reactions_kj_mol": [
  {
   "product": "C/C=C/[SiH3].O=C/C=C/CO",
   "reaction_energy": -23,
   "barrier": 174,
   "error": 3
  },
  {
   "product": "C=C[C@H]1OC[C@@H](CCO)[SiH2]1",
   "reaction_energy": -101,
   "barrier": 238,
   "error": 3
  },
  {
   "product": "C=C/C=C\\OC([SiH3])C=C.O",
   "reaction_energy": 16,
   "barrier": 359,
   "error": 3,
   "type": "loss of water"
  }
 ]
}